Lowest calculated barriers found (gas phase, electronic energies; relative to separate molecules; products apart, ions in contact; closed-shell steps only)

reaction, reaction energy, barrier (kcal/mol)
C#CCC(Cl)CCO >> C#C/C=C/CCO.Cl  17.4 ± 0.6  59.7 ± 0.6
C#CCC(Cl)CCO >> C#CC/C=C/CO.Cl  20.1 ± 0.6  61.1 ± 0.6
C#CCC(Cl)CCO >> C=C=C.OC/C=C\Cl  26.8 ± 0.6  64.4 ± 0.6
C#CCC(Cl)CCO >> C#CCC(Cl)C=C.O  13.1 ± 0.6  70.2 ± 0.6
C#CCC(Cl)CCO >> C#CC(Cl)CCCO  4.1 ± 0.6  75.2 ± 0.6
C#CCC(Cl)CCO >> ClC1CC=COCC1  -24.3 ± 0.6  79.2 ± 0.6
C#CCC(Cl)CCO >> C#CCC(C)Cl.C=O  17.8 ± 0.6  95.9 ± 0.6
O=C(O)CC(Cl)Br >> Br.O=C(O)/C=C/Cl  16.9 ± 0.5  55.3 ± 0.5
O=C(O)CC(Cl)Br >> Cl.O=C(O)/C=C/Br  15.8 ± 0.5  60.3 ± 0.5
O=C(O)CC(Cl)Br >> Cl.O=C(O)/C=C\Br  18.7 ± 0.5  62.3 ± 0.5
O=C(O)CC(Cl)Br >> OC(O)=CC(Cl)Br  23.6 ± 0.5  73.7 ± 0.5
O=C(O)CC(Cl)Br >> O.O=C=CC(Cl)Br  38.8 ± 0.5  77.9 ± 0.5
O=C(O)CC(Cl)Br >> CC(Cl)Br.O=C=O  -7.3 ± 0.5  79.2 ± 0.5
O=C(O)CC(Cl)Br >> O=C(O)C(Cl)CBr  0.1 ± 0.5  81.8 ± 0.7
COC([O-])/C=C/c1ccco1 >> COC(=O)C[CH-]c1ccco1  -5.0 ± 0.5  29.1 ± 0.4
O=[N+]([O-])CCCl >> C=CCl.O=NO  18.3 ± 0.4  52.5 ± 0.5
O=[N+]([O-])CCCl >> [O-]/[N+](O)=C\CCl  12.4 ± 0.4  65.2 ± 0.4
O=[N+]([O-])CCCl >> C=C[N+](=O)[O-].Cl  18.6 ± 0.4  65.3 ± 0.4
O=[N+]([O-])CCCl >> O=NOCCCl  1.4 ± 0.4  65.7 ± 0.4
O=[N+]([O-])CCCl >> [O-]/[N+](O)=C/CCl  13.8 ± 0.4  66.0 ± 0.4
C=C1CC2=CC2O1 >> C=C1C=C1.C=C=O  14.7 ± 0.3  26.6 ± 0.4
CC(=O)CC(Cl)Br >> Br.CC(=O)/C=C/Cl  17.1 ± 0.5  53.7 ± 0.5
CC(=O)CC(Cl)Br >> CC(=O)/C=C/Br.Cl  15.9 ± 0.5  58.7 ± 0.5
CC(=O)CC(Cl)Br >> C/C(O)=C/C(Cl)Br  9.0 ± 0.5  67.9 ± 0.5
CC(=O)CC(Cl)Br >> C=C(O)CC(Cl)Br  10.6 ± 0.5  70.3 ± 0.5
CC(=O)CC(Cl)Br >> CC(=O)C(Br)CCl  -1.9 ± 0.5  72.7 ± 0.5
CC(Cl)B(O)O.CN=[N+]=[N-] >> CN=[N+]=NC(C)B(O)O.[Cl-]  29.7 ± 0.7  51.6 ± 0.7
C=C=C(C)C(C)(CC)CCBr >> Br.C=C=C(C)C(C)(C=C)CC  21.7 ± 0.8  56.6 ± 0.8
C=C=C(C)C(C)(CC)CCBr >> C=C=C(C)C(=C)CC.CCBr  18.4 ± 0.8  111.5 ± 0.8
CC#CCCCl >> C=CC#CC.Cl  17.1 ± 0.4  61.6 ± 0.4
CC#CCCCl >> C=C=C1CC1.Cl  37.5 ± 0.4  73.5 ± 0.4
CC#CCCCl >> C=C=C(C)CCl  1.7 ± 0.4  79.1 ± 2.0
CC#CCCCl >> ClCCC1=CC1  22.9 ± 0.4  79.1 ± 0.4
CC#CCCCl >> C=C=C=CCCl.[H][H]  47.7 ± 0.4  89.4 ± 0.4
C=CC(=C)C.CC(Cl)C1CCC1 >> C=CC(C)(C)CC(Cl)C1CCC1  -16.8 ± 0.8  58.1 ± 2.2
C=CC(=C)C.CC(Cl)C1CCC1 >> C=C(C)CCC(C)(Cl)C1CCC1  -20.5 ± 0.8  83.2 ± 0.9
C=CC(=C)C.CC(Cl)C1CCC1 >> C=C[C@@H](C)C[C@H]1CC[C@H]1[C@@H](C)Cl  -17.6 ± 0.8  90.9 ± 0.9
N#CCCC(Cl)c1ccc(C#N)cc1 >> Cl.N#CC/C=C\c1ccc(C#N)cc1  18.8 ± 1.0  62.1 ± 1.0
N#CCCC(Cl)c1ccc(C#N)cc1 >> C#N.C=CC(Cl)c1ccc(C#N)cc1  32.7 ± 1.0  105.1 ± 1.0
CCCl.NN >> CC[NH2+]N.[Cl-]  -12.2 ± 0.3  50.8 ± 0.4